Calculated relative energies of isomers, eV (electronic energies, gas phase; best shapes found; ±0.02 eV)

C/C=C/CSC  0.00
C=CCCSC  0.15
CSCC1CC1  0.38

C=C/N=C(/O)C=C  0.00
C=CC(=O)N1CC1  0.42
C=C=C(O)/N=C/C  1.03
C=C=C(O)N1CC1  1.92
C=C=C([O-])[NH+]1CC1  2.81